Loss of carbon monoxide: 5 computed examples (electronic energies, gas phase; products apart, ions in contact; closed-shell steps only)

barrier, reaction energy in kcal/mol
CNNC(F)C(=O)Br | CNNC(F)Br.[C-]#[O+] | 42.9 ± 0.7 | 7.2 ± 0.6
CCCC(OC)OC=O | CCCC(O)OC.[C-]#[O+] | 71.7 ± 0.4 | 9.5 ± 0.4
C=CCC(=O)[S+](C)COC | C=CC[S+](C)COC.[C-]#[O+] | 48.0 ± 0.7 | -2.6 ± 0.7
CC#CC(=O)[SiH2]C | CC#C[SiH2]C.[C-]#[O+] | 45.2 ± 0.5 | -12.5 ± 0.5
COCN(C=O)CCS | COCNCCS.[C-]#[O+] | 86.6 ± 0.7 | 17.4 ± 0.6